[R]NC(C)=O with phosphaethene (addition): calculated barriers against R (gas phase, no zero-point energy; relative to separate molecules; lowest routes found; from a machine-learned potential, ±3 kJ/mol)

R = acetamido: C=P.CC(=O)NNC(C)=O → CPO/C(C)=N\NC(C)=O

barrier, kJ/mol
C=P.CC(=O)NNC(C)=O → CPO/C(C)=N\NC(C)=O: 123
C=P.CC(=O)NCC#N → CPO/C(C)=N\CC#N: 136
C=P.CC(N)=O → CPOC(C)=N: 136
C=P.CC(=O)NC1CC1 → CPO/C(C)=N\C1CC1: 137
C#CCNC(C)=O.C=P → C#CC/N=C(/C)OPC: 142
C=P.CC(=O)NC(C)(C)C → CPO/C(C)=N\C(C)(C)C: 157
C=P.CC(=O)NB(O)O → CPO/C(C)=N\B(O)O: 176